Calculated barriers (gas phase, no zero-point energy; relative to separate molecules; ±4 kJ/mol)

Reactions of C=C=C/C=C/C.CN(CCl)N=S

| product | barrier (kJ/mol) |
|---|---|
| C=C1C=CC(C)N(N(C)CCl)S1 | 43 |
| C=C1C=CC(C)S[N-][N+]1(C)CCl | 155 |
| C=C(/C=C\CC)CN(CCl)N=S | 240 |